Calculated start, saddle point and product (gas phase, electronic energies; ±0.8 kcal/mol)

CC(=C=C=C(N)F)CC1CN1 → CC(=C=C=C=N)CC1CN1.F (loss of hydrogen fluoride)

Start (Å)
C 1.86 0.25 0.72
C 0.67 0.06 -0.18
C -0.02 1.08 -0.65
C -0.70 2.05 -1.12
C -1.40 3.08 -1.55
N -1.27 4.41 -1.21
F -2.44 2.90 -2.38
C 0.25 -1.35 -0.49
C -0.46 -2.01 0.66
C -0.40 -3.47 0.86
N 0.40 -2.57 1.72
H 2.75 -0.16 0.24
H 1.72 -0.29 1.65
H 2.03 1.31 0.93
H -1.41 5.03 -2.00
H -0.42 4.61 -0.72
H 1.13 -1.95 -0.73
H -0.41 -1.36 -1.36
H -1.37 -1.50 0.99
H 0.18 -4.07 0.18
H -1.26 -3.96 1.30
H -0.06 -2.47 2.62

Saddle point (Å), 51.6 kcal/mol above the start
C 1.64 0.19 1.31
C 0.75 0.11 0.10
C 0.29 1.19 -0.48
C -0.13 2.26 -1.06
C -0.81 3.25 -1.47
N -1.02 4.38 -2.02
F -2.87 3.30 -1.34
C 0.37 -1.25 -0.44
C -0.44 -2.04 0.56
C -0.40 -3.52 0.54
N 0.33 -2.77 1.58
H 2.57 -0.34 1.11
H 1.17 -0.30 2.16
H 1.87 1.22 1.56
H -2.05 4.54 -1.93
H -0.35 4.81 -2.65
H 1.28 -1.81 -0.65
H -0.20 -1.14 -1.36
H -1.37 -1.58 0.87
H 0.23 -4.02 -0.18
H -1.29 -4.06 0.83
H -0.19 -2.80 2.45

Product (Å), 6.2 kcal/mol from the start
C 1.73 0.15 1.33
C 0.84 0.04 0.12
C 0.32 1.11 -0.44
C -0.19 2.14 -1.00
C -0.64 3.17 -1.59
N -1.21 4.16 -2.07
F -3.65 5.01 -1.28
C 0.55 -1.33 -0.43
C -0.31 -2.15 0.51
C -0.24 -3.62 0.49
N 0.40 -2.86 1.57
H 2.71 -0.28 1.11
H 1.32 -0.42 2.16
H 1.86 1.19 1.63
H -2.80 4.72 -1.55
H -0.70 4.64 -2.81
H 1.49 -1.87 -0.57
H 0.05 -1.25 -1.39
H -1.27 -1.71 0.76
H 0.45 -4.11 -0.19
H -1.14 -4.18 0.72
H -0.17 -2.91 2.41

Changing bonds at start, saddle and product (Å; atoms numbered as listed): C5–F7 1.34, 2.06, 3.54; N6–H15 1.01, 1.05, 1.76; F7–H15 2.40, 1.59, 0.94